Calculated reaction energies (gas phase, electronic energies; reactants and products apart; closed-shell steps only; machine-learned potential, ±0.6 kcal/mol)

{
 "reactant": "C=NOC(S)C(C)(C)O",
 "reactions_kcal_mol": [
  {
   "product": "C=NO.CC(C)(O)C=S",
   "reaction_energy": 15
  },
  {
   "product": "CC(C)(O)C=S.CN=O",
   "reaction_energy": 28
  },
  {
   "product": "C#N.CC(C)(O)C(O)S",
   "reaction_energy": -26,
   "type": "loss of hydrogen cyanide"
  },
  {
   "product": "C=NS.CC(C)(O)C=O",
   "reaction_energy": -8
  }
 ]
}

---

{
 "reactant": "CCC(=C(C)C)C(C)C",
 "reactions_kcal_mol": [
  {
   "product": "C.C=C(C)/C(=C/C)CC",
   "reaction_energy": 16,
   "type": "loss of methane"
  }
 ]
}

---

{
 "reactant": "CCC(Cl)=C=O.O=C(Br)/C=C\\S",
 "reactions_kcal_mol": [
  {
   "product": "CC[C@H](Cl)C(=O)[C@@H](C=S)C(=O)Br",
   "reaction_energy": -25,
   "type": "addition"
  },
  {
   "product": "CCC(Cl)C(=O)S/C=C\\C(=O)Br",
   "reaction_energy": -37,
   "type": "addition"
  },
  {
   "product": "CC[C@]1(Cl)C(=O)[C@H](C(=O)Br)[C@@H]1S",
   "reaction_energy": -24,
   "type": "[2+2] cycloaddition"
  },
  {
   "product": "CC[C@](Cl)(C=O)[C@@H](C=S)C(=O)Br",
   "reaction_energy": -23,
   "type": "addition"
  }
 ]
}

---

{
 "reactant": "C=C=C=C(C)/C=N/C(=C)S",
 "reactions_kcal_mol": [
  {
   "product": "C=C=C=C(C)/C=[NH+]/C(=C)[S-]",
   "reaction_energy": 18,
   "type": "[1,3] hydrogen shift"
  },
  {
   "product": "C=C1CC(S)=NC2C(C)=C12",
   "reaction_energy": -3
  }
 ]
}

---

{
 "reactant": "C=NCCN.CC(C)C(=N)Cl",
 "reactions_kcal_mol": [
  {
   "product": "CC(C)C(Cl)NC/N=C/CN",
   "reaction_energy": -13,
   "type": "addition"
  },
  {
   "product": "C=NCCNC(=N)Cl.CCC",
   "reaction_energy": -5
  }
 ]
}

---

{
 "reactant": "CCC1=CC1F.Fn1sccc1=S",
 "reactions_kcal_mol": [
  {
   "product": "CC[C@]12[C@H]3C=C(S[C@H]1[C@@H]2F)N(F)S3",
   "reaction_energy": -5,
   "type": "[4+2] cycloaddition"
  },
  {
   "product": "CCC1=C(F)[C@H]1[C@@]1(S)C=CSN1F",
   "reaction_energy": 1,
   "type": "addition"
  },
  {
   "product": "CC[C@]1(S[C@H]2C=CSN2F)C=C1F",
   "reaction_energy": -2,
   "type": "addition"
  },
  {
   "product": "C/C=C1/[C@H](F)[C@H]1[C@@]1(S)C=CSN1F",
   "reaction_energy": -17,
   "type": "addition"
  }
 ]
}

---

{
 "reactant": "CCC1(NC)N=CN1C",
 "reactions_kcal_mol": [
  {
   "product": "CC/C(=N\\C=N\\C)NC",
   "reaction_energy": -22,
   "type": "ring opening"
  },
  {
   "product": "C#N.CC/C(=N/C)NC",
   "reaction_energy": -3,
   "type": "retro-[2+2] cycloaddition"
  },
  {
   "product": "C#N.CC/C(=N\\C)NC",
   "reaction_energy": -7,
   "type": "retro-[2+2] cycloaddition"
  },
  {
   "product": "C=N.CCC1=NCN1C",
   "reaction_energy": 20
  },
  {
   "product": "CC/C(=N/C)N(C)C=N",
   "reaction_energy": -18
  }
 ]
}

---

{
 "reactant": "N[C@H](F)[C@@H]1CCSO1",
 "reactions_kcal_mol": [
  {
   "product": "F.N=CC1CCSO1",
   "reaction_energy": 17,
   "type": "loss of hydrogen fluoride"
  },
  {
   "product": "F.N/C=C1\\CCSO1",
   "reaction_energy": 19,
   "type": "loss of hydrogen fluoride"
  },
  {
   "product": "N/C(F)=C\\CCSO",
   "reaction_energy": 11
  },
  {
   "product": "N[C@H](F)[C@@H](O)CC=S",
   "reaction_energy": -2
  }
 ]
}

---

{
 "reactant": "NOC1=C(CCO)CO1",
 "reactions_kcal_mol": [
  {
   "product": "NC1(CCO)COC1=O",
   "reaction_energy": -73,
   "type": "[1,3] shift of a group"
  },
  {
   "product": "C=C(CCO)C(=O)ON",
   "reaction_energy": -43,
   "type": "ring opening"
  },
  {
   "product": "C=C1COC1ON.C=O",
   "reaction_energy": 17,
   "type": "loss of formaldehyde"
  }
 ]
}

---

{
 "reactant": "BCB(O)C#C.CC1OCCP1",
 "reactions_kcal_mol": [
  {
   "product": "BCB(O)C(=C)P1CCOC1C",
   "reaction_energy": -36,
   "type": "addition"
  },
  {
   "product": "B[C@]1(CP2CCO[C@H]2C)CB1O",
   "reaction_energy": -10
  },
  {
   "product": "B[C@]1(CC[C@@H]2OCCP2)CB1O",
   "reaction_energy": -6
  }
 ]
}

---

{
 "reactant": "CC[C@H]1S[C@H]1C#N",
 "reactions_kcal_mol": [
  {
   "product": "C/C=C\\SC=C=N",
   "reaction_energy": 29
  },
  {
   "product": "C/C=C/SC=C=N",
   "reaction_energy": 29
  },
  {
   "product": "C/C=C/C(S)C#N",
   "reaction_energy": 4
  },
  {
   "product": "CC/C=C(/S)C#N",
   "reaction_energy": 1
  },
  {
   "product": "CCC(C#N)C=S",
   "reaction_energy": 3
  }
 ]
}

---

{
 "reactant": "C=C1CCCC(N)N1C",
 "reactions_kcal_mol": [
  {
   "product": "C/N=C(\\C)CCCC=N",
   "reaction_energy": 12
  },
  {
   "product": "C=C(CCCC=N)NC",
   "reaction_energy": 14
  }
 ]
}